Computed activation energies (electronic energies, gas phase; relative to separate molecules; closed-shell steps only; machine-learned potential)

reaction, barrier (eV)
C/N=C/C(=N)F.CC1C=C(F)N1 >> C[C@H]1N[C@]2(F)NC(F)=CN(C)[C@H]12  1.30 ± 0.04
CSC1=C(F)CCC/C1=C\Cl >> CSC1=C2CCC[C@]1(F)[C@@H]2Cl  2.62 ± 0.03
CSC1=C(F)CCC/C1=C\Cl >> CSC1=C(CCl)CCC=C1F  3.14 ± 0.03
CSC1=C(F)CCC/C1=C\Cl >> CSC1=C=CCC/C1=C\Cl.F  3.97 ± 0.03
N[C@H]1C(O)=C1[C@H](N)OC=O >> N/C=C1/[C@@H](N)[C@]1(O)OC=O  1.15 ± 0.03
N[C@H]1C(O)=C1[C@H](N)OC=O >> N[C@H](OC=O)C1=C([O-])[C@@H]1[NH3+]  1.60 ± 0.03
N[C@H]1C(O)=C1[C@H](N)OC=O >> N/C=C1\[C@H](O)[C@@H]1N.O=C=O  1.75 ± 0.03
CC1(N)OP1.PC(S)/C=C\Br >> C[C@]1(N)OP1[C@@H](CBr)[C@H](P)S  1.65 ± 0.03
CCC(F)BO.NC=C=C(N)F >> CCC(F)BO.N=C/C=C(\N)F  0.71 ± 0.04
C=C1CNN1O.CN=C=CC=O >> C/N=C1\C=COC2(CNN2O)C1  1.14 ± 0.04
NCPCF.O=C(O)CS >> O.O=C(CS)NCPCF  1.82 ± 0.03
NCPCF.O=C(O)CS >> C=PCN.F.O=C(O)CS  2.43 ± 0.03
NCPCF.O=C(O)CS >> NCP(CF)OC(O)CS  2.54 ± 0.03
C[C@]12O[C@@]1(O)/C2=C\O >> CC(=C=CO)C(=O)O  0.25 ± 0.02
C[C@]12O[C@@]1(O)/C2=C\O >> CC(=O)/C([C]O)=C/O  0.32 ± 0.01
C[C@]12O[C@@]1(O)/C2=C\O >> CC(=O)C(O)=C=CO  0.54 ± 0.01